Calculated reaction energies (gas phase, no zero-point energy; reactants and products apart; machine-learned potential, ±2 kJ/mol)

{"reactant": "BCCB(O)CNN", "reactions_kj_mol": [{"product": "BC(C)B(O)CNN", "reaction_energy": -17}, {"product": "N[NH+]1C[BH2-]CB(O)C1", "reaction_energy": -5}, {"product": "CBCB(O)CNN", "reaction_energy": -77}, {"product": "BCCB(O)C=N.N", "reaction_energy": -33, "type": "loss of ammonia"}, {"product": "BCC.OB1CNN1", "reaction_energy": 32}]}

---

{"reactant": "CP(CP)CCl.OC1=COO1", "reactions_kj_mol": [{"product": "CP(CCl)C[PH2]1OC=C(O)O1", "reaction_energy": -440}]}

---

{"reactant": "C=CC(=O)O.Nc1noc(=O)o1", "reactions_kj_mol": [{"product": "C=CC(=O)OC1(O)ON=C(N)O1", "reaction_energy": 24, "type": "addition"}, {"product": "N=c1oc(=O)on1CCC(=O)O", "reaction_energy": -51, "type": "addition"}, {"product": "CC(C(=O)O)n1oc(=O)oc1=N", "reaction_energy": -50, "type": "addition"}]}